[3,3] sigmatropic shift, calculated barrier and reaction energy (gas phase, electronic energies; machine-learned potential)

barrier, reaction energy in kcal/mol
C=CC(N(C)C)N(N)C=O | CN(C)/C=C/CO/C=N/N | 36.8 ± 0.7 | 14.1 ± 0.7
C=C=NC(C)C(=C)O | C/C=C(\O)CCC#N | 24.6 ± 0.6 | -30.3 ± 0.6
C#CCS/N=C\C | C=C=CC(C)N=S | 33.8 ± 0.5 | 15.1 ± 2.1
C=C=C(O)SC(=C=O)NN | NNC(=S)C(=O)CC#CO | 27.1 ± 0.7 | -20.7 ± 0.7
C/C=C(/C)SNC(C)=N | CC(=N)NC(C)C(C)=S | 31.9 ± 0.6 | -10.8 ± 0.6
S=C=C1SC1C=S | c1sccssc#1 | 29.7 ± 0.5 | 7.0 ± 0.5